Easiest reactions found, calculated (electronic energies, gas phase; reactants and products apart; from a machine-learned potential)

C/C=C/C(CO)(OC)B(C)C
1. C=C(/C=C/C)OC.CB(C)O; reaction energy -126 ± 3 kJ/mol, barrier 110 ± 3 kJ/mol
2. C=O.CC/C=C(\OC)B(C)C; reaction energy 66 ± 3 kJ/mol, barrier 180 ± 3 kJ/mol  (loss of formaldehyde)

---

C/C(Br)=C/N.Oc1nc(O)c(F)o1
1. CC(Br)C=N.O=c1[nH]c(O)c(F)o1; reaction energy -22 ± 4 kJ/mol, barrier 52 ± 4 kJ/mol
2. C[C@H](Br)[C@@H](N)[C@]1(F)OC(O)=NC1=O; reaction energy -191 ± 4 kJ/mol, barrier 78 ± 4 kJ/mol  (addition)
3. C/C(Br)=C/N[C@]1(O)N=C(O)[C@@H](F)O1; reaction energy -116 ± 4 kJ/mol, barrier 140 ± 4 kJ/mol  (addition)
4. CC(Br)(CN)n1c(O)c(F)oc1=O; reaction energy -104 ± 4 kJ/mol, barrier 141 ± 4 kJ/mol  (addition)
5. C=C(Br)[C@H](N)[C@]1(O)N=C(O)O[C@H]1F; reaction energy -101 ± 4 kJ/mol, barrier 165 ± 4 kJ/mol  (addition)

---

CC[C@]12CN[C@@]1(C)C2
1. CCC1C=C(C)NC1; reaction energy -133 ± 2 kJ/mol, barrier 213 ± 9 kJ/mol
2. C=C1CC(CC)CN1; reaction energy -130 ± 2 kJ/mol, barrier 259 ± 9 kJ/mol
3. C=C(CC)CC(C)=N; reaction energy -105 ± 2 kJ/mol, barrier 274 ± 10 kJ/mol
4. C=C1NCC1(C)CC; reaction energy -51 ± 2 kJ/mol, barrier 282 ± 3 kJ/mol
5. CC[C@@]12[CH-][C@]1(C)[NH2+]C2; reaction energy 263 ± 2 kJ/mol, barrier 294 ± 2 kJ/mol  (hydrogen shift)
6. C=C1CC1(CC)CN; reaction energy 9 ± 2 kJ/mol, barrier 309 ± 2 kJ/mol
7. CCC1(C)CN=C1C; reaction energy -74 ± 2 kJ/mol, barrier 370 ± 2 kJ/mol

---

CNC(O)(CN)C(C)=O
1. CC(=O)C(=O)CN.CN; reaction energy 75 ± 3 kJ/mol, barrier 156 ± 3 kJ/mol  (loss of methylamine)
2. C/N=C(/CN)C(C)=O.O; reaction energy 79 ± 3 kJ/mol, barrier 247 ± 3 kJ/mol  (loss of water)
3. CC=O.CNC(=O)CN; reaction energy 14 ± 3 kJ/mol, barrier 291 ± 3 kJ/mol  (loss of acetaldehyde)
4. C.C/N=C(/O)CN.[C-]#[O+]; reaction energy 75 ± 3 kJ/mol, barrier 352 ± 3 kJ/mol